Partners for CSC(=O)CC1CO1: lowest calculated barriers found (gas phase, electronic energies; relative to separate molecules)

| partner | products | barrier (kcal/mol) | reaction energy (kcal/mol) |
|---|---|---|---|
| 1,3-butadiene | CS[C@]1(C[C@H]2CO2)CC=CCO1 | 36.5 ± 0.8 | -11.4 ± 0.8 |
| imidazole | CS[C@](O)(C[C@@H]1CO1)n1ccnc1 | 53.8 ± 0.9 | -0.3 ± 0.9 |
| phosphaethene | CPO/C(=C\C1CO1)SC | 26.6 ± 0.7 | -16.9 ± 0.7 |
| hydrogen chloride | CS[C@](O)(Cl)C[C@H]1CO1 | 23.7 ± 0.6 | 3.0 ± 0.6 |
| phosphine | CS[C@](O)(P)C[C@H]1CO1 | 53.0 ± 0.6 | -3.7 ± 0.6 |
| pyrrole | CS[C@](O)(C[C@@H]1CO1)n1cccc1 | 53.0 ± 0.9 | -3.9 ± 0.9 |
| formonitrile oxide | C/[S+]=C(/CC1CO1)O/C=N\[O-] | 40.4 ± 0.8 | 38.2 ± 2.1 |
| methyl vinyl ether | CO[C@H](C)O/C(=C/[C@@H]1CO1)SC | 39.1 ± 0.9 | -0.7 ± 0.8 |
| formaldehyde oxide | CSCOOC(=O)CC1CO1 | 0.2 ± 0.8 | -53.1 ± 0.8 |